Easiest reactions found, calculated (gas phase, electronic energies; reactants and products apart; closed-shell steps only)

product, barrier, reaction energy (kJ/mol)

# C#CNC=O.N=CC1CC1=N
N=C1C[C@@H]1[C@@H](N)C=C=NC=O	69 ± 3	-107 ± 3  (addition)

# CC1NN1CP.C[SiH2]C(N)=S
C[SiH2][C@@](N)(S)N1[C@@H](C)N1CP	137 ± 3	3 ± 3  (addition)
C[SiH2]PCN1NC1C.NC=S	298 ± 3	-18 ± 3

# CC(C)(F)C(C)(Br)N([SiH3])C#N
C=C(Br)C(C)(C)F.N=C=N[SiH3]	225 ± 3	73 ± 3
C=C(C)C(C)(Br)N([SiH3])C#N.F	263 ± 3	71 ± 3  (loss of hydrogen fluoride)
C=C(Br)C(C)(C)F.N#CN[SiH3]	292 ± 3	83 ± 3
CC(C)(F)C1(Br)CN[C]N1[SiH3]	348 ± 3	76 ± 3
C[C@@]1(F)CC(=N)N([SiH3])[C@@]1(C)Br	372 ± 3	-83 ± 3

# C=P.COP(=O)(O)O
COP(=O)(O)OPC	28 ± 2	-149 ± 2  (addition)
COP(=O)(O)OCP	98 ± 2	-49 ± 2  (addition)

# C=P.O=C(O)CCOP(=O)(O)O
CPOP(=O)(O)OCCC(=O)O	42 ± 4	-143 ± 4  (addition)

# OC(Br)CCCl
Br.O=CCCCl	139 ± 2	56 ± 2  (loss of hydrogen bromide)
Br.O/C=C\CCl	172 ± 2	87 ± 2  (loss of hydrogen bromide)
Br.O/C=C/CCl	191 ± 2	89 ± 2  (loss of hydrogen bromide)
C=CC(O)Br.Cl	272 ± 2	85 ± 2  (loss of hydrogen chloride)
OC(CCl)CBr	307 ± 2	4 ± 2
ClC/C=C/Br.O	332 ± 2	79 ± 2  (loss of water)

# C=C1ONC1C.O=C=C=C(O)Br
C[C@@H]1NO[C@@]1(C)C(=C=O)C(=O)Br	22 ± 4	-227 ± 4  (addition)
C[C@@H]1NO[C@@]1(C)OC(Br)=C=C=O	49 ± 4	-93 ± 4  (addition)

# CC(C)C(=O)OCC(O)=S
CC(C)C(=O)OCC(=O)S	126 ± 3	-8 ± 3  ([1,3] hydrogen shift)
CC(C)C(=O)OC(=S)CO	218 ± 3	58 ± 3
CC(C)C1OCC(=O)SO1	401 ± 3	111 ± 3

# C=C(C)C/C(N)=C\C
C=CC1(N)CC1(C)C	194 ± 3	50 ± 2
C=C(C)CC(=N)CC	273 ± 2	-15 ± 2  ([1,3] hydrogen shift)
C#CC.C=C(N)CC	296 ± 2	153 ± 2
C[C@@H]1C[C@]2(C)C[C@]12N	315 ± 9	58 ± 2

# SC1=C(Cl)COCC1
C=C(S)C(=C)Cl.C=O	225 ± 2	140 ± 2  (retro-[4+2] cycloaddition)
S=C1CCOCC1Cl	231 ± 2	3 ± 2
C=C(Cl)C(S)CC=O	305 ± 2	27 ± 2
C=C/C(S)=C(/Cl)CO	311 ± 2	53 ± 2
CCOCC(Cl)=C=S	337 ± 2	114 ± 2
C=C(Cl)/C(S)=C\CO	358 ± 9	67 ± 2
CC1OCC(Cl)=C1S	394 ± 3	5 ± 2
S/C(Cl)=C1\CCOC1	494 ± 9	25 ± 2

# CC/C(=N/C)C(C)(O)C=N
CC/C(=N/C)[C@@]1(C)O[C@H]1N	275 ± 3	25 ± 3
C=N[C@@]1(CC)NC[C@]1(C)O	288 ± 9	26 ± 3
CC(=O)C=N.CC/C=N/C	361 ± 3	40 ± 3
CC/C(=N/C)C(C)=C=N.O	367 ± 3	68 ± 3  (loss of water)
C=N.CC/C(=N/C)C(C)=O	394 ± 3	68 ± 3

# C[C@@H](CN)[C@@H](CO)N(C)CO
C=O.CN[C@H](CO)[C@@H](C)CN	170 ± 3	83 ± 3  (loss of formaldehyde)
C=C(C)C(CO)N(C)CO.N	322 ± 3	57 ± 3  (loss of ammonia)